Computed reactions, easiest found (gas phase, no zero-point energy; relative to separate molecules; products apart, ions in contact)

COC(C)[NH3+]
- CC=[NH2+].CO: barrier 28.8 ± 0.3 kcal/mol; reaction energy 4.2 ± 0.3 kcal/mol  (loss of methanol)
- C.COC=[NH2+]: barrier 74.3 ± 0.4 kcal/mol; reaction energy 6.0 ± 0.3 kcal/mol  (loss of methane)
- COC(C)=[NH2+].[H][H]: barrier 76.0 ± 0.4 kcal/mol; reaction energy 11.4 ± 0.3 kcal/mol  (loss of hydrogen)
- C=C[NH3+].CO: barrier 78.7 ± 0.4 kcal/mol; reaction energy 9.6 ± 0.3 kcal/mol  (loss of methanol)
- CC(C)O[NH3+]: barrier 81.6 ± 0.3 kcal/mol; reaction energy 38.8 ± 0.3 kcal/mol

* * *

ClCc1ccc(Cl)cc1.c1cc[nH]c1
- ClCC1=C[C@H]2[C@@H]3C=C[C@@H](N3)[C@@]2(Cl)C=C1: barrier 42.6 ± 1.0 kcal/mol; reaction energy 26.1 ± 1.0 kcal/mol  ([4+2] cycloaddition)
- ClCC1=C[C@H]2C(Cl)=C[C@@H]1[C@@H]1C=CN[C@@H]12: barrier 43.3 ± 1.0 kcal/mol; reaction energy 20.0 ± 1.0 kcal/mol  ([4+2] cycloaddition)
- ClC[C@@]12C=C[C@@](Cl)(C=C1)[C@H]1C=CN[C@H]12: barrier 45.5 ± 1.0 kcal/mol; reaction energy 19.9 ± 1.0 kcal/mol  ([4+2] cycloaddition)
- ClCC1=CC=C(Cl)[C@H]([C@@H]2C=CN=C2)C1: barrier 61.5 ± 1.0 kcal/mol; reaction energy 23.1 ± 1.0 kcal/mol  (addition)

* * *

C=CC(=C)C.O=CCCl
- CC1=CCOC(CCl)C1: barrier 23.9 ± 0.6 kcal/mol; reaction energy -28.3 ± 0.6 kcal/mol  ([4+2] cycloaddition)
- C=CC(=C)CC(O)CCl: barrier 25.1 ± 0.6 kcal/mol; reaction energy -17.1 ± 0.6 kcal/mol  (addition)
- C=C(C)C(C)O/C=C/Cl: barrier 37.1 ± 0.6 kcal/mol; reaction energy -5.3 ± 0.6 kcal/mol  (addition)
- C=CC(C)CO/C=C/Cl: barrier 45.5 ± 0.6 kcal/mol; reaction energy -2.7 ± 0.6 kcal/mol  (addition)

* * *

C=CN(C)C.OCCl
- C=O.CC(Cl)N(C)C: barrier 12.8 ± 0.6 kcal/mol; reaction energy -6.5 ± 0.6 kcal/mol
- CN(C)C(Cl)CCO: barrier 47.6 ± 0.6 kcal/mol; reaction energy -26.8 ± 0.6 kcal/mol
- C[NH+](C)[CH-]CC(O)Cl: barrier 69.0 ± 0.6 kcal/mol; reaction energy 31.1 ± 0.6 kcal/mol  (addition)
- C=O.C=[N+](C)CC.[Cl-]: barrier 82.5 ± 0.6 kcal/mol; reaction energy 0.5 ± 0.6 kcal/mol  (loss of chloride)